Calculated relative energies of isomers, kJ/mol (electronic energies, gas phase; best shapes found; ±3 kJ/mol)

CC1=C=POC(O)C1 < C[C@@]12[C]O[C@@H](C1)OP2 < CC1=C2OC(C1)OP2
0, 46, 59

---

C=C(C)/C(=N/N)C(C)S < C[C@H](S)[C@]12C[C@@]1(C)NN2 < C=C1C[C@@]1(NN)[C@H](C)S < C[C@H](S)[C@]12C[C@@]1(C)N2N
0, 118, 138, 182